Calculated relative energies of isomers, kcal/mol (gas phase, no zero-point energy; best shapes found; ±0.6 kcal/mol)

C=C1N[C@@H](OC)C[C@@]1(C)CO < CO[C@H](N)C[C@]1(C)C=COC1 < C#C[C@](C)(CO)C[C@@H](N)OC
0.0, 10.4, 34.3

CC1C=CC(=[N+](C)C)O1 < C=C1CCC(=[N+](C)C)O1 < CC(=O)C1CC1=[N+](C)C < C=C(O)C1CC1=[N+](C)C < CC(=[OH+])C1C=C1N(C)C
0.0, 6.6, 36.8, 44.9, 63.8

CC(N)=C=CN[SiH](N)Br < CC(=N)/C=C\N(N)[SiH2]Br < CC(N)=C=CN(N)[SiH2]Br
0.0, 35.9, 54.3

C=C(F)CSC(Cl)=C=C=O < C=C(F)CSC(=O)C#CCl < O=C(C#CCl)C1(F)CSC1 < FC1=C(C#CCl)OCSC1
0.0, 4.6, 9.7, 12.8

N/C=C(\N)C(=O)Br < N/C(Br)=C(\N)C=O < NC(=C=O)C(N)Br
0.0, 11.8, 24.0

O=C[C@H]1C(=O)NC[C@H]1P < O=C1NC[C@H]2P[C@@]12CO < O=C1NCC(P)/C1=C\O < O/C=C1/C(O)=NCC1P < O=C=NCC(P)/C=C\O < C=NC(=O)/C(=C/O)CP < N=CC(P)/C(C=O)=C\O
0.0, 1.4, 2.5, 12.8, 19.5, 25.9, 26.7

CCNC(Cl)=C=CO < CCNC#CC(O)Cl ≈ CCN[C]C(Cl)C=O
0.0, 5.2, 5.2

CCN=C=C=C=N < C/C=N/C#CC=N < C=CNC#CC=N < CC1=NC1=C=CN
0.0, 1.1, 5.1, 23.9

C=C(Cl)C(CCC=N)NC < C=C(Cl)C(C=N)(CC)NC < C=C(Cl)[C@]1(NC)CC[C@H]1N
0.0, 0.4, 2.7

C[C@H]1N=C2S[SiH2][C@@H]2N(C)CO1 < C/C=N/C(=S)C([SiH3])N(C)C=O < CC1=NC(=S)C([SiH3])N(C)CO1 < CC1=NC(S)=C([SiH3])N(C)CO1 < C=[N+](C)C([SiH3])C(=S)/N=C(/C)[O-]
0.0, 4.3, 14.3, 15.8, 28.3